Calculated reactions (gas phase, electronic energies)

reactant: C/C=C/[C:1](F)=C(/C)[O:2][CH3:3]
product: C/C=C/[C:1](F)(C(C)=[O:2])[CH3:3]
bonds: broken O2–C3; formed C1–C3
barrier: 52.7 ± 2.1 kcal/mol

reactant: C/C(=C(F)/C=[CH:1]/C)[O:2][CH3:3]
product: CC(/C(F)=C\[CH:1](C)[CH3:3])=[O:2]
bonds: broken O2–C3; formed C1–C3
barrier: 53.5 ± 2.1 kcal/mol

reactant: CO/C(=C(F)\C=[CH:1]\C)[CH3:2]
product: COC(/C(F)=C\[CH2:1]C)=[CH2:2]
bonds: broken C2–H3; formed C1–H3
barrier: 69.9 ± 0.6 kcal/mol

reactant: C/C=[CH:1]/[C:2](=C(/C)OC)[F:3]
product: CC=[C:1]=[C:2]=C(C)OC.[FH:3]
bonds: broken C1–H4, C2–F3; formed F3–H4
barrier: 85.7 ± 0.6 kcal/mol


reactant: Nc1ccc([CH:3]2[NH:2][C:1](=O)[CH2:4]2)cc1
product: Nc1ccc([CH:3]=[CH2:4])cc1.O=[C:1]=[NH:2]
bonds: broken C1–C4, N2–C3
barrier: 41.4 ± 0.8 kcal/mol

reactant: Nc1ccc([CH:3]2[NH:2][C:1](=O)[CH2:4]2)cc1
product: Nc1ccc([CH:3]=[NH:2])cc1.O=[C:1]=[CH2:4]
bonds: broken C1–N2, C3–C4
barrier: 57.6 ± 2.2 kcal/mol

reactant: Nc1ccc([CH:2]2NC(=[O:1])[CH2:3]2)[cH:4]c1
product: NC1=C[CH:4]2C(=[CH:2]NC(=[CH2:3])[O:1]2)C=C1
bonds: broken C2–C3; formed O1–C4
barrier: 66.5 ± 0.9 kcal/mol

reactant: O=C1CC(c2ccc([NH2:1])[cH:2]c2)N1
product: O=C1CC(C2=C[CH2:2]C(=[NH:1])C=C2)N1
bonds: broken N1–H3; formed C2–H3
barrier: 81.8 ± 0.8 kcal/mol

reactant: Nc1ccc(C2[NH:2][C:1](=O)[CH2:3]2)cc1
product: Nc1ccc(C([NH2:2])[CH:3]=[C:1]=O)cc1
bonds: broken C1–N2, C3–H4; formed N2–H4
barrier: 82.2 ± 0.8 kcal/mol


reactant: O=C1C(=S)C[CH:2]([CH3:1])[O:4]C1=[O:3]
product: O=C(C(=S)C[CH:2]=[CH2:1])C([OH:3])=[O:4]
bonds: broken C1–H5, C2–O4; formed O3–H5
barrier: 54.4 ± 0.7 kcal/mol

reactant: CC1OC(=O)C(=O)C(=[S:2])[CH2:1]1
product: CC1OC(=O)C(=O)C([SH:2])=[CH:1]1
bonds: broken C1–H3; formed S2–H3
barrier: 59.6 ± 0.7 kcal/mol

reactant: C[CH:1]1[CH2:2]C(=S)C(=O)C(=[O:3])[O:4]1
product: C/[CH:1]=[CH:2]/C(=S)C(=O)C([OH:3])=[O:4]
bonds: broken C1–O4, C2–H5; formed O3–H5
barrier: 64.3 ± 0.7 kcal/mol

reactant: C[CH:1]1CC(=S)C(=O)[C:2](=O)[O:3]1
product: C[C:1](CC(=S)C(=O)[CH:2]=O)=[O:3]
bonds: broken C1–H4, C2–O3; formed C2–H4
barrier: 65.2 ± 0.7 kcal/mol

reactant: C[CH:1]1[CH2:2]C(=S)C(=O)C(=[O:3])[O:4]1
product: C/[CH:1]=[CH:2]\C(=S)C(=O)C([OH:3])=[O:4]
bonds: broken C1–O4, C2–H5; formed O3–H5
barrier: 68.0 ± 0.7 kcal/mol


reactant: C[C@H](CN)[C@H:1]([NH2:2])[OH:3]
product: CC(CN)[CH:1]=[O:3].[NH3:2]
bonds: broken C1–N2, O3–H4; formed N2–H4
barrier: 44.8 ± 0.5 kcal/mol

reactant: C[C@H:1](CN)[C@H:2](N)[OH:3]
product: C/[C:1](CN)=[CH:2]\N.[OH2:3]
bonds: broken C1–H4, C2–O3; formed O3–H4
barrier: 62.5 ± 0.5 kcal/mol

reactant: C[C@@H:1]([C@H](N)O)[CH2:2][NH2:3]
product: C[C:1](C(N)O)=[CH2:2].[NH3:3]
bonds: broken C1–H4, C2–N3; formed N3–H4
barrier: 74.7 ± 0.5 kcal/mol

reactant: C[C@H:1](CN)[C@@H:2](O)[NH2:3]
product: C/[C:1](CN)=[CH:2]/O.[NH3:3]
bonds: broken C1–H4, C2–N3; formed N3–H4
barrier: 80.7 ± 0.5 kcal/mol

reactant: C[C@H:1](CN)[C@H:2](N)[OH:3]
product: C[CH2:1]CN.N[CH:2]=[O:3]
bonds: broken C1–C2, O3–H4; formed C1–H4
barrier: 84.0 ± 0.5 kcal/mol